Lowest calculated barriers found (gas phase, electronic energies; relative to the pair in contact; products in contact; from a machine-learned potential, ±0.6 kcal/mol)

product, reaction energy, barrier (kcal/mol)

Start: C=[OH+].O/C=C/C(F)F
C=O.F.[OH+]=C/C=C/F	-10	3  (loss of hydrogen fluoride)
OCF.[OH+]=C/C=C/F	-8	8  (halogen transfer)


Start: C[C+](C)C.O/C=C\CF
C=CC=[OH+].CC(C)(C)F	-20	1  (halogen transfer)